Loss of water: 6 computed examples (electronic energies, gas phase; closed-shell steps only; from a machine-learned potential)

barrier in kJ/mol
C=C=CN(SC)C(O)NC | C=C=CN(/C=N/C)SC.O | 206 ± 3
BCC(C)(C)C(N)O | BCC(C)(C)C=N.O | 224 ± 2
CCOCOC(O)CC | C/C=C/OCOCC.O | 281 ± 2
CC(C=C=CO)CO | C=C(C)C=C=CO.O | 288 ± 1
O=S(=O)(O)Cc1cccs1 | O.O=S([O-])/C=C1\C=CC=[S+]1 | 292 ± 3
CCC1(O)C=CPOC1 | C/C=C1/C=CPOC1.O | 299 ± 3